[1,6] hydrogen shift, calculated (electronic energies, gas phase; closed-shell steps only; machine-learned potential)

barrier, reaction energy in kJ/mol
- C=C/C=C(/COC)SS → C/C=C\C(COC)=S=S: 85 ± 3, +19 ± 3
- C/C=C1\N=C=C(C)O1 → C=C1[C]N=C(CC)O1: 299 ± 9, -36 ± 9
- C/C=C1\N=C=C(C)O1 → C=CC1=N[C]C(C)O1: 299 ± 9, -37 ± 9
- C=CC#CN(C)CC → CC=C=[C-]/[N+](C)=C\C: 279 ± 3, +122 ± 2
- CC(=O)CN(N)C=N → C=C([O-])CN(N)C=[NH2+]: 221 ± 2, +129 ± 2